Lowest calculated barriers found (electronic energies, gas phase; reactants and products apart; closed-shell steps only)

reaction, barrier, reaction energy (kcal/mol)
C=CN(C)C.FC(F)(F)CN=C=S >> CC(C(=S)/N=C\C(F)(F)F)N(C)C  32.0 ± 0.9  0.2 ± 0.9
CC[C@H]1C[C@@H](Br)C(=N)[C@@H]1N >> Br.CC[C@H]1C=CC(=N)[C@@H]1N  53.1 ± 0.7  16.8 ± 0.8
CC[C@H]1C[C@@H](Br)C(=N)[C@@H]1N >> CC[C@H]1CC(Br)=C(N)[C@@H]1N  75.1 ± 0.7  -2.0 ± 0.7
CC[C@H]1C[C@@H](Br)C(=N)[C@@H]1N >> CCC1=CC(=N)C(Br)C1.N  77.3 ± 0.8  10.2 ± 0.7
CC[C@H]1C[C@@H](Br)C(=N)[C@@H]1N >> C=C(CC)C(N)/C(N)=C\Br  93.5 ± 2.1  22.5 ± 0.7
CC[C@H]1C[C@@H](Br)C(=N)[C@@H]1N >> CC[C@@H](CCBr)[C@@H](N)C#N  95.7 ± 0.7  3.1 ± 0.7
CC[C@H]1C[C@@H](Br)C(=N)[C@@H]1N >> CCCCC(Br)C(=N)C=N  100.2 ± 0.7  14.4 ± 0.7
CC[C@H]1C[C@@H](Br)C(=N)[C@@H]1N >> CC[C@H](C=N)C[C@@H](Br)C=N  102.2 ± 0.7  18.5 ± 0.7
PC=C=C(Cl)/N=C\Cl >> ClC/N=C(/Cl)C1=[PH]=C1  36.5 ± 0.6  0.0 ± 0.6
PC=C=C(Cl)/N=C\Cl >> Cl.[C-]#[N+]C(Cl)=C=CP  42.2 ± 0.6  22.8 ± 0.6
PC=C=C(Cl)/N=C\Cl >> P=C/C=C(Cl)\N=C/Cl  43.0 ± 0.6  -19.3 ± 0.6
PC=C=C(Cl)/N=C\Cl >> PC#C/C(Cl)=N\CCl  43.4 ± 0.6  -2.7 ± 0.6
PC=C=C(Cl)/N=C\Cl >> P=C/C=C(Cl)/N=C\Cl  43.8 ± 0.6  -19.5 ± 0.6
PC=C=C(Cl)/N=C\Cl >> Cl.P=CC#C/N=C\Cl  46.8 ± 0.6  13.2 ± 0.6
PC=C=C(Cl)/N=C\Cl >> PC1=CC(Cl)N=C1Cl  57.0 ± 2.1  -36.3 ± 0.6
CC1=CC(F)C1.N#C/N=C/Cl >> C[C@]12C[C@@H](F)[C@H]1[C@H](Cl)N=C=N2  21.8 ± 0.8  -8.2 ± 0.8
CC1=CC(F)C1.N#C/N=C/Cl >> C[C@]12C[C@@H](F)[C@H]1N=C=N[C@H]2Cl  29.4 ± 0.8  -4.9 ± 0.8
CC1=CC(F)C1.N#C/N=C/Cl >> CC1=C([C@H](Cl)N=C=N)[C@@H](F)C1  42.7 ± 0.8  -21.2 ± 0.8
CC1=CC(F)C1.N#C/N=C/Cl >> N=C=N[C@H](Cl)CC1=C[C@H](F)C1  70.9 ± 0.8  -19.4 ± 0.8
C#CC1(SC=S)CCP1 >> S=CSC=C=C1CCP1  24.4 ± 0.6  -1.3 ± 0.6
C#CC1(SC=S)CCP1 >> C#CC1=PCC1.S=CS  34.3 ± 0.7  17.2 ± 0.6
C#CC1(SC=S)CCP1 >> C=C=C1CCP1.S=C=S  38.6 ± 0.7  -9.4 ± 0.6
C#CC1(SC=S)CCP1 >> C#CC1=CCP1.S=CS  43.7 ± 0.6  20.9 ± 0.6
C=CN(C)C.N#CCN=C=S >> CC(N=C=CN=C=S)N(C)C  20.5 ± 0.8  1.9 ± 0.8
C=CN(C)C.N#CCN=C=S >> CC(/C([S-])=N/CC#N)=[N+](C)C  54.1 ± 0.8  -15.4 ± 0.8
O[SiH]1COC1 >> COC[SiH]=O  61.3 ± 0.3  18.1 ± 0.3
O[SiH]1COC1 >> O=[Si]1COC1.[H][H]  63.5 ± 0.4  42.7 ± 0.3
O[SiH]1COC1 >> O[Si-]1C[OH+]C1  67.9 ± 0.4  54.7 ± 0.4
O[SiH]1COC1 >> OC[SiH]1CO1  70.2 ± 0.4  21.3 ± 0.3
CC(=O)NCN=C=S.c1cc[nH]c1 >> CC(=O)N/C=N\C(=S)C1CC=CN1  38.6 ± 0.9  3.1 ± 0.9